Calculated reactions, lowest barriers found (electronic energies, gas phase; closed-shell steps only; machine-learned potential)

Reactions of CC[C@@H]1O[C@@H](C)[C@@H](F)S1

| product | barrier (kcal/mol) | reaction energy (kcal/mol) | kind |
|---|---|---|---|
| CCCOC(C)C(F)=S | 70.2 ± 2.1 | 14.5 ± 0.6 |  |